Calculated reactions (electronic energies, gas phase; closed-shell steps only; from a machine-learned potential, ±0.9 kcal/mol)

reaction, barrier (kcal/mol)
O=C(CCl)/N=C/Oc1ccccc1 -> OC(=C/Cl)/N=C/Oc1ccccc1 | 68.7
O=C(CCl)/N=C/Oc1ccccc1 -> O=C(CCl)/N=C/O.c1ccccc#1 | 99.9